Calculated relative energies of isomers, kcal/mol (gas phase, no zero-point energy; best shapes found)

C[C@@H]1C[C@](F)(C(=O)Cl)CN1  0.0
C=CCC(F)(CN)C(=O)Cl  13.4 ± 0.7
NC[C@@]1(F)C=CCO[C@@H]1Cl  21.1 ± 0.7
C=CC[C@@]1(F)CN[C@@]1(O)Cl  29.4 ± 0.7
C=CCO/C(Cl)=C(/F)CN  45.5 ± 0.7

C=CC1CN=S(O)N1  0.0
ONC1C=NSCC1  1.4 ± 2.1
C=NSC/C=C/NO  22.9 ± 2.1
C=CC(CN=S)NO  39.2 ± 2.1
C[C@@H]1ON[C@H]1CN=S  46.3 ± 2.1
C[C@@H]1[C@@H](CN=S)N1O  46.3 ± 2.1
C=CC1CN(S)ON1  48.1 ± 2.1

C[C@@H]1C[C@@H](N)N(O)C1=O  0.0
C[C@@H]1C[C@@H](N)ONC1=O  5.8 ± 0.6
C[C@@H]1C(=O)NO[C@@H]1CN  15.3 ± 0.6
CC(/C=C/N)C(=O)NO  17.0 ± 0.6
C[C@@H]1C(=O)N(O)[C@H]1CN  24.5 ± 0.6
CC(/C=C/N)=C(\O)NO  36.7 ± 0.6

CC(=O)CC1(C)C(C)=C1C  0.0
C=C1[C@@]2(C)OC(C)(C)[C@@]12C  12.4 ± 0.4
C=C(C)OC1(C)C(C)=C1C  13.8 ± 0.4

CB1O[C@@H](N)[C@]1(C)[SiH3]  0.0
CBO/C(N)=C(/C)[SiH3]  6.1 ± 0.6
C[BH-]1OC(=[NH2+])C1(C)[SiH3]  11.3 ± 0.6
CC(C)([SiH3])BO[C]N  34.4 ± 0.6

CCC1=NOC(C)(CC)C1=O  0.0
CCC1=NOCC(CC)C1=O  10.1 ± 0.8
C=C1C(=O)C(CC)[NH+]([O-])C1C  32.4 ± 0.8
CC/C=N/OCC(=C=O)CC  33.8 ± 0.8
C=C(CC)/C(O)=C(\CC)N=O  34.9 ± 0.8
C=C(CC)C1(O)ON=C1CC  35.1 ± 0.8
C=C(CC)C(=O)C(CC)N=O  35.7 ± 0.8

C=C1CC[C@@H](C)[C@@]1(O)C=O  0.0
C=C(C)C(O)(C=O)C(=C)C  16.4 ± 0.4
C=C(C)C1(O)COCC1=C  23.2 ± 0.4
C=C(C)C1(C(=C)C)OC1O  28.2 ± 0.4
C=C(C)[C@@]1(O)C(=C)C[C@H]1O  30.8 ± 0.4

CC1=C(CCO)CC=N1  0.0
CC1=NCC/C1=C\CO  0.7 ± 0.6
CC1=C(/C=C/O)CCN1  2.8 ± 0.6
C[C-]1[NH+]=CC/C1=C\CO  35.8 ± 0.7

CC1=C(Br)C(C)(N)S1  0.0
C=C=C(Br)C(C)(N)S  22.6 ± 0.6
C=C=C(Br)C(C)([NH3+])[S-]  41.8 ± 0.6

CC1=CN(C)[C@@](Cl)([C@@H](C)S)O1  0.0
C/N=C/[C@@]1(C)O[C@@]1(Cl)[C@H](C)S  19.8 ± 0.8
CN/C=C(/C)O/C(Cl)=C(\C)S  22.3 ± 0.8